Computed reactant, transition state and product (electronic energies, gas phase; ±6 kJ/mol)

COCOC1=[NH+]C(=O)C(C(F)(F)F)=C1 → C=[O+]COC1=[NH+]C([O-])=C(C(F)(F)F)C1 ([1,6] hydrogen shift)

Start (Å)
O -0.79 -0.71 -2.86
C -0.18 -0.70 -1.85
N -0.24 0.37 -0.87
C 0.54 0.07 0.15
O 0.76 0.76 1.20
C 1.20 -1.23 -0.08
C 0.78 -1.68 -1.26
C 1.18 -2.95 -1.96
F 1.74 -2.67 -3.13
F 2.04 -3.63 -1.22
F 0.11 -3.70 -2.18
H -0.88 1.16 -0.92
H 1.89 -1.67 0.62
C 0.17 2.16 1.28
O -1.14 2.17 0.99
C -2.01 1.80 2.08
H 0.73 2.73 0.54
H 0.42 2.43 2.31
H -3.02 1.92 1.71
H -1.84 2.46 2.92
H -1.84 0.76 2.37

Saddle point (Å), 294 kJ/mol above the start
O -0.06 -0.29 -3.20
C 0.22 -0.31 -2.04
N 0.48 0.94 -1.27
C 0.77 0.68 -0.03
O 1.00 1.52 0.93
C 0.63 -0.78 0.25
C 0.39 -1.36 -1.05
C 0.22 -2.82 -1.32
F 0.58 -3.13 -2.55
F 0.96 -3.52 -0.46
F -1.05 -3.17 -1.14
H 0.42 1.85 -1.70
H 1.40 -1.21 0.89
C -0.08 2.49 1.24
O -1.29 1.85 1.12
C -1.45 0.74 1.89
H -0.05 3.32 0.55
H 0.17 2.78 2.26
H -2.42 0.28 1.76
H -0.91 0.69 2.83
H -0.31 -0.73 0.90

Product (Å), 247 kJ/mol from the start
O -0.89 -0.65 -2.75
C -0.31 -0.68 -1.71
N -0.22 0.48 -0.81
C 0.43 0.20 0.29
O 0.69 0.97 1.27
C 0.90 -1.23 0.29
C 0.40 -1.73 -1.01
C 0.58 -3.12 -1.54
F 1.08 -3.10 -2.76
F 1.42 -3.78 -0.74
F -0.58 -3.76 -1.55
H -0.69 1.36 -1.00
H 1.98 -1.28 0.40
C 0.33 2.41 1.20
O -0.94 2.59 0.75
C -1.94 2.34 1.67
H 1.02 2.86 0.49
H 0.49 2.74 2.22
H -2.92 2.53 1.28
H -1.68 2.44 2.71
H 0.47 -1.76 1.15

Bond lengths, start to saddle to product (Å; atoms in order): C16–H21 1.09, 2.11, 4.78; C6–H21 4.38, 1.15, 1.09


COSCC(C)C → CC(C)C=S.CO (loss of methanol)

Start (Å)
C 2.44 0.32 1.41
O 1.66 -0.82 1.75
S 1.20 -1.74 0.46
C -0.50 -1.22 0.24
C -0.74 0.20 -0.27
C -2.24 0.46 -0.34
C -0.09 0.45 -1.62
H 1.87 1.03 0.81
H 3.33 0.03 0.86
H 2.73 0.78 2.35
H -1.02 -1.38 1.18
H -0.90 -1.95 -0.48
H -0.31 0.89 0.46
H -2.44 1.48 -0.65
H -2.70 -0.21 -1.07
H -2.72 0.29 0.62
H 0.98 0.25 -1.60
H -0.53 -0.21 -2.38
H -0.25 1.47 -1.95

Saddle point (Å), 232 kJ/mol above the start
C 1.89 0.19 2.42
O 1.27 -1.00 1.94
S 1.56 -1.41 0.05
C -0.08 -1.02 -0.13
C -0.52 0.28 -0.79
C -1.99 0.54 -0.48
C -0.29 0.25 -2.30
H 1.74 1.01 1.73
H 2.96 -0.00 2.53
H 1.47 0.42 3.40
H 0.23 -0.86 1.31
H -0.75 -1.86 -0.28
H 0.08 1.09 -0.37
H -2.32 1.47 -0.93
H -2.61 -0.26 -0.87
H -2.16 0.60 0.60
H 0.76 0.10 -2.52
H -0.86 -0.57 -2.75
H -0.62 1.18 -2.76

Product (Å), 4 kJ/mol from the start
C 2.32 1.04 1.74
O 1.43 0.06 2.26
S 1.06 -2.33 -0.15
C -0.18 -1.56 -0.86
C -0.71 -0.20 -0.54
C -2.13 -0.36 0.01
C -0.71 0.65 -1.81
H 3.32 0.64 1.57
H 2.38 1.84 2.48
H 1.95 1.47 0.80
H 1.43 -0.69 1.65
H -0.71 -2.08 -1.66
H -0.08 0.25 0.22
H -2.57 0.61 0.20
H -2.76 -0.90 -0.69
H -2.11 -0.92 0.95
H 0.29 0.79 -2.21
H -1.33 0.19 -2.58
H -1.13 1.64 -1.59

Bond lengths, start to saddle to product (Å; atoms in order): O2–S3 1.66, 1.96, 3.41; C4–H11 1.09, 1.48, 3.11; O2–H11 2.79, 1.22, 0.97